Calculated relative energies of isomers, kcal/mol (gas phase, no zero-point energy; best shapes found; machine-learned potential, ±0.4 kcal/mol)

isomer,energy
C=NCC(=C)S,0.0
SCN=C1CC1,17.6
C=C1CN1CS,22.6
CC1=[N+](C[S-])C1,48.5
C=C1C[NH+]1C[S-],51.2